Lowest calculated barriers found (gas phase, no zero-point energy; reactants and products apart; closed-shell steps only)

Start: O=C1C[C@H]2C[C@@H]1CSC=C2F
→ C=C1O[C@@H]2SC[C@H]1CC=C2F: Ea = 57 ± 1 kcal/mol, ΔE = 19 ± 1 kcal/mol  ([3,3] sigmatropic shift)
→ OC1=C[C@H]2C[C@@H]1CSC=C2F: Ea = 77 ± 1 kcal/mol, ΔE = 10 ± 1 kcal/mol  ([1,3] hydrogen shift)
→ OC1=C2CSC=C(F)C(C1)C2: Ea = 79 ± 1 kcal/mol, ΔE = 20 ± 1 kcal/mol  ([1,3] hydrogen shift)
→ O=C=CC1CCCSC=C1F: Ea = 87 ± 1 kcal/mol, ΔE = 22 ± 1 kcal/mol

Start: BC/C=C(\SC)C(C)SC
→ CSC1C2C[BH-]2[S+](C)C1C: Ea = 29 ± 1 kcal/mol, ΔE = -14 ± 1 kcal/mol
→ BCC/C(=C/C)SC.C=S: Ea = 45 ± 1 kcal/mol, ΔE = 28 ± 1 kcal/mol
→ CB/C=C(\SC)C(C)SC: Ea = 55 ± 1 kcal/mol, ΔE = -15 ± 1 kcal/mol

Start: C=C/C=C/c1ccco1.[SiH4]
→ C/C=C\C([SiH3])c1ccco1: Ea = 33 ± 1 kcal/mol, ΔE = -23 ± 1 kcal/mol  (addition)
→ C=CC/C=C1/OC=CC1[SiH3]: Ea = 39 ± 1 kcal/mol, ΔE = -6 ± 1 kcal/mol  (addition)
→ C=CC([SiH3])/C=C1\CC=CO1: Ea = 42 ± 1 kcal/mol, ΔE = -5 ± 1 kcal/mol  (addition)
→ C=C/C=C/C1([SiH3])C=CCO1: Ea = 43 ± 1 kcal/mol, ΔE = 0 ± 1 kcal/mol  (addition)
→ CC([SiH3])/C=C/c1ccco1: Ea = 44 ± 2 kcal/mol, ΔE = -26 ± 1 kcal/mol  (addition)
→ C=C/C=C/[C@H]1C=C[C@H]([SiH3])O1: Ea = 45 ± 1 kcal/mol, ΔE = 0 ± 1 kcal/mol  (addition)
→ [SiH3]C/C=C/Cc1ccco1: Ea = 57 ± 1 kcal/mol, ΔE = -23 ± 1 kcal/mol  (addition)
→ C=CC([SiH3])Cc1ccco1: Ea = 62 ± 1 kcal/mol, ΔE = -21 ± 1 kcal/mol  (addition)
→ C=CCC([SiH3])c1ccco1: Ea = 63 ± 1 kcal/mol, ΔE = -21 ± 1 kcal/mol  (addition)

Start: C=C(C)c1ccco1.c1cc[nH]c1
→ C[C@]1(c2ccco2)C[C@H]2C=C[C@@H]1N2: Ea = 29 ± 1 kcal/mol, ΔE = -1 ± 1 kcal/mol  ([4+2] cycloaddition)
→ CC1=C2OC=C[C@H]2[C@H]2NC=C[C@H]2C1: Ea = 38 ± 1 kcal/mol, ΔE = -1 ± 1 kcal/mol  ([4+2] cycloaddition)
→ CC(C)=C1OC=CC1n1cccc1: Ea = 53 ± 1 kcal/mol, ΔE = -2 ± 1 kcal/mol  (addition)
→ C/C(Cn1cccc1)=C1/CC=CO1: Ea = 57 ± 1 kcal/mol, ΔE = -1 ± 1 kcal/mol  (addition)
→ CC(Cn1cccc1)c1ccco1: Ea = 75 ± 1 kcal/mol, ΔE = -17 ± 1 kcal/mol  (addition)

Start: CC#C/C=C\C.c1cc[nH]c1
→ CC1=C=C[C@H](C)[C@@H]2C=CN[C@H]12: Ea = 38 ± 1 kcal/mol, ΔE = 10 ± 1 kcal/mol  ([4+2] cycloaddition)

Start: C/C=C\Cl.Cl
→ CC(Cl)CCl: Ea = 42 ± 1 kcal/mol, ΔE = -20 ± 1 kcal/mol  (addition)
→ CCC(Cl)Cl: Ea = 42 ± 1 kcal/mol, ΔE = -16 ± 1 kcal/mol  (addition)
→ C.Cl/C=C\Cl: Ea = 92 ± 1 kcal/mol, ΔE = 7 ± 1 kcal/mol